Calculated reaction energies (gas phase, electronic energies; relative to separate molecules; ±0.8 kcal/mol)

reactant: C=C=COc1ccccc1.S
product: C=CC(S)Oc1ccccc1
reaction energy: -34.9 kcal/mol

reactant: C=C=COc1ccccc1.S
product: C/C(S)=C\Oc1ccccc1
reaction energy: -39.6 kcal/mol

reactant: C=C=COc1ccccc1.S
product: C=C=COC1(S)C=CC=CC1
reaction energy: 14.1 kcal/mol

reactant: C=C=COc1ccccc1.S
product: C=C=COC1=CC=CC(S)C1
reaction energy: 10.4 kcal/mol